Isomers by computed energy, kcal/mol (gas phase, no zero-point energy; best shapes found; machine-learned potential, ±0.5 kcal/mol)

CSCCO  0
COC(C)S  6
COCCS  10